Computed reactions, easiest found (electronic energies, gas phase; products apart; ±2 kJ/mol)

Reactant: O=C(F)C#CO
Product: O=C=C=C(O)F
Barrier: 169 kJ/mol
Reaction energy: -36 kJ/mol

Reactant: O=C(F)C#CO
Product: F.O=C=C=C=O
Barrier: 189 kJ/mol
Reaction energy: -86 kJ/mol

Reactant: O=C(F)C#CO
Product: O=C1C(O)=C1F
Barrier: 231 kJ/mol
Reaction energy: 74 kJ/mol

Reactant: O=C(F)C#CO
Product: O=C=CC(=O)F
Barrier: 260 kJ/mol
Reaction energy: -160 kJ/mol

Reactant: CC(=O)N(C)C=O
Product: C/N=C/OC(C)=O
Barrier: 173 kJ/mol
Reaction energy: 68 kJ/mol

Reactant: CC(=O)N(C)C=O
Product: C/N=C(\C)OC=O
Barrier: 174 kJ/mol
Reaction energy: 86 kJ/mol

Reactant: CC(=O)N(C)C=O
Product: C=C(O)N(C)C=O
Barrier: 281 kJ/mol
Reaction energy: 77 kJ/mol

Reactant: CC(=O)N(C)C=O
Product: CO/C(C)=N/C=O
Barrier: 308 kJ/mol
Reaction energy: 86 kJ/mol

Reactant: CC(=O)N(C)C=O
Product: C=NC(C)=O.C=O
Barrier: 379 kJ/mol
Reaction energy: 199 kJ/mol